Calculated reactions, lowest barriers found (gas phase, electronic energies; products apart; closed-shell steps only)

CC(=O)/[O+]=C(/C)CC1=CC1
  C=C1CC(C)=[O+]C1C(C)=O   barrier 5.2 ± 0.4 kcal/mol, energy change -48.5 ± 0.4 kcal/mol
  C=C1OC2(CC2)CC(C)=[O+]1   barrier 30.1 ± 0.4 kcal/mol, energy change -19.3 ± 0.4 kcal/mol

* * *

CN1C=C=CCC1
  C#CC=C.C=NC   barrier 39.4 ± 0.5 kcal/mol, energy change 14.3 ± 0.5 kcal/mol
  C#C/C=N/C.C=C   barrier 46.3 ± 0.5 kcal/mol, energy change 15.3 ± 0.5 kcal/mol
  C=C=CC/C=N/C   barrier 65.0 ± 0.5 kcal/mol, energy change -13.5 ± 0.5 kcal/mol
  CN1C=C2CC2C1   barrier 69.1 ± 2.1 kcal/mol, energy change 9.8 ± 0.6 kcal/mol

* * *

C=C(C)O/C=C/CBr
  C#CC.O=CCCBr   barrier 60.7 ± 0.6 kcal/mol, energy change 23.8 ± 0.6 kcal/mol
  C#CCBr.CC(C)=O   barrier 62.3 ± 0.6 kcal/mol, energy change 20.0 ± 0.6 kcal/mol
  C=C=C.O=CCCBr   barrier 63.9 ± 0.6 kcal/mol, energy change 25.2 ± 0.6 kcal/mol

* * *

COC1(CF)COCC1(C)C
  CC1(C)COC/C1=C\F.CO   barrier 69.2 ± 0.8 kcal/mol, energy change 14.6 ± 0.8 kcal/mol
  CC[C@]1(C)COC[C@@]1(O)CF   barrier 105.5 ± 2.1 kcal/mol, energy change -12.7 ± 0.8 kcal/mol
  COCC(C)(C)/C(=C/F)OC   barrier 115.5 ± 0.9 kcal/mol, energy change 17.9 ± 0.8 kcal/mol

* * *

N#CC1(O)CCOC1=O
  N#CC(=O)CCO[C]O   barrier 56.6 ± 0.6 kcal/mol, energy change 50.7 ± 0.6 kcal/mol
  N#CC1=CCOC1=O.O   barrier 74.8 ± 0.6 kcal/mol, energy change 6.9 ± 0.6 kcal/mol
  C/C=C(/O)C#N.O=C=O   barrier 79.9 ± 0.6 kcal/mol, energy change -6.3 ± 0.6 kcal/mol
  N#CC(O)(C=O)CC=O   barrier 85.0 ± 0.6 kcal/mol, energy change 20.5 ± 0.6 kcal/mol
  CCOC(=O)C(=O)C#N   barrier 99.1 ± 0.6 kcal/mol, energy change 13.3 ± 0.6 kcal/mol

* * *

C=COC(Cl)C(C)=O
  C/C(=C\Cl)OCC=O   barrier 48.4 ± 0.6 kcal/mol, energy change 4.6 ± 0.6 kcal/mol
  C[C@]1(CC=O)O[C@@H]1Cl   barrier 55.5 ± 0.6 kcal/mol, energy change 4.1 ± 0.6 kcal/mol
  C=C1OCCOC1Cl   barrier 65.7 ± 0.6 kcal/mol, energy change 1.9 ± 0.6 kcal/mol
  C=CO/C(Cl)=C(\C)O   barrier 68.9 ± 0.6 kcal/mol, energy change 7.6 ± 0.6 kcal/mol
  C=COC(Cl)C(=C)O   barrier 75.1 ± 0.6 kcal/mol, energy change 10.2 ± 0.6 kcal/mol

* * *

COC/[O+]=C1\C=C(CO)C(=O)O1
  C=[O+]COC1C=C(CO)C(=O)O1   barrier 45.1 ± 0.5 kcal/mol, energy change 18.2 ± 0.5 kcal/mol
  COC/[O+]=C1/OC(O)=C2COC21   barrier 125.3 ± 0.6 kcal/mol, energy change 57.0 ± 0.5 kcal/mol

* * *

CN=C=C(CN)CS
  C/N=C/C1(CN)CS1   barrier 41.7 ± 2.1 kcal/mol, energy change -14.7 ± 0.6 kcal/mol
  C[N+]#CC(CN)C[S-]   barrier 45.7 ± 0.6 kcal/mol, energy change 34.1 ± 0.6 kcal/mol
  C=N.CNC#CCS   barrier 53.2 ± 0.6 kcal/mol, energy change 37.6 ± 0.6 kcal/mol
  C=N.CN=C=CCS   barrier 71.4 ± 0.6 kcal/mol, energy change 23.1 ± 0.6 kcal/mol

* * *

O=C1SC(O)CN1/N=C1/NO1
  N=C([O-])/N=[N+]1\CC(O)SC1=O   barrier 15.9 ± 2.2 kcal/mol, energy change -22.2 ± 0.8 kcal/mol
  O=C1SC(O)CN1/N=C1/[N-][OH+]1   barrier 50.1 ± 2.1 kcal/mol, energy change 22.8 ± 0.8 kcal/mol
  O=CCN(/N=C1/NO1)C(=O)S   barrier 54.6 ± 0.8 kcal/mol, energy change 10.8 ± 0.8 kcal/mol

* * *

C/C=C(/C=C\N)OC
  CC/C(=C\C=N)OC   barrier 26.8 ± 0.6 kcal/mol, energy change -3.4 ± 0.6 kcal/mol

* * *

CC(C)CC(Cl)ON
  CC(C)/C=C/ON.Cl   barrier 38.2 ± 0.6 kcal/mol, energy change 22.1 ± 0.6 kcal/mol

* * *

C=C1CC1(C)COF
  C=C1CC1(C)C=O.F   barrier 39.8 ± 0.6 kcal/mol, energy change -76.0 ± 0.6 kcal/mol
  C=C1CC1(C)OCF   barrier 46.8 ± 0.6 kcal/mol, energy change -70.8 ± 0.6 kcal/mol
  C#CC(=C)C.C=O.F   barrier 47.7 ± 2.1 kcal/mol, energy change -48.2 ± 0.6 kcal/mol